Isomers by computed energy, kcal/mol (electronic energies, gas phase; best shapes found)

| isomer | energy |
|---|---|
| FC(Cl)C(=S)S | 0.0 |
| F/C=C(\S)SCl | 9.4 ± 0.4 |
| F[C@@]1(S)S[C@@H]1Cl | 9.6 ± 0.4 |
| FC(Cl)=C(S)S | 9.7 ± 0.4 |
| F[C@@H]1S[C@@]1(S)Cl | 10.8 ± 0.4 |
| FS/C(S)=C/Cl | 17.2 ± 0.4 |

| isomer | energy |
|---|---|
| ClCc1cc2n(n1)CCC2 | 0.0 |
| C=CCc1cc(CCl)n[nH]1 | 12.0 ± 0.7 |
| ClCC1=NN=C2CCCC12 | 22.5 ± 0.7 |
| C[C@@H]1C[C@@]12C=C(CCl)N=N2 | 40.2 ± 0.7 |

| isomer | energy |
|---|---|
| COC/C(CO)=C1\CC=NN1 | 0.0 |
| COC/C(CO)=C1\CC=[NH+][N-]1 | 20.9 ± 0.8 |
| C=C/N=[NH+]/[C-]=C(/CO)COC | 66.3 ± 0.8 |

| isomer | energy |
|---|---|
| C1CSCNCN1 | 0.0 |
| C=NCCSCN | 10.3 ± 0.5 |
| C=NCC[NH2+]C[S-] | 34.2 ± 0.5 |

| isomer | energy |
|---|---|
| CC1(Cl)NCCC1=O | 0.0 |
| CC(=N)C(=O)CCCl | 10.6 ± 0.6 |
| CC1(Cl)NCC=C1O | 12.1 ± 0.6 |
| C=NC(C)(Cl)C(=C)O | 28.4 ± 0.6 |

| isomer | energy |
|---|---|
| CS(=O)(=O)c1cc(C(F)(F)F)n[nH]1 | 0.0 |
| CS(=O)(=O)C1C=C(C(F)(F)F)N=N1 | 28.8 ± 0.9 |
| O=S1(=O)CC12CC(C(F)(F)F)=NN2 | 44.0 ± 0.9 |
| C=S(=O)(O)c1cc(C(F)(F)F)n[nH]1 | 47.1 ± 0.9 |